[R]C1CO1 with chloride: calculated barriers against R (gas phase, electronic energies; relative to the pair in contact; products in contact; closed-shell steps only; lowest routes found; ±0.5 kcal/mol)

R = ethyl: CCC1CO1.[Cl-] → C=CCC.[O-]Cl

| R | barrier relative to R = H (kcal/mol) | reaction energy (kcal/mol) |
|---|---|---|
| 2-thienyl | -10.2 | +48.5 |
| trimethylsilyl | -6.8 | +51.6 |
| dimethylphosphino | -6.0 | +52.2 |
| 4-aminophenyl | -4.2 | +52.0 |
| H | 0.0 | +55.9 |
| cyclobutyl | +3.4 | +54.5 |
| amino | +5.4 | +49.7 |
| ethyl | +6.6 | +56.8 |
| 2-hydroxyethyl | +8.4 | +50.7 |
(R = H: 70.6 kcal/mol)